[1,3] hydrogen shift: 6 computed examples (gas phase, electronic energies; closed-shell steps only; from a machine-learned potential, ±0.6 kcal/mol)

barrier, reaction energy in kcal/mol
CC/C(S)=N/COCBr | C/C=C(\S)NCOCBr | 67.8 | 7.1
CC(CN)NN=C=N | CC(CN)/N=N/C=N | 59.0 | -1.7
C=C(CNC)C(=O)PC | C=C(CNC)/C(O)=P\C | 48.9 | 10.4
O/C=C\CC1=C(F)SC1 | O=CCCC1=C(F)SC1 | 67.7 | -5.9
CC(=N)C(N)OC=O | C=C(N)C(N)OC=O | 71.4 | 5.1
C=C(CC(=O)OC)OC | C=C(/C=C(\O)OC)OC | 75.4 | 19.1